Calculated reactions, lowest barriers found (gas phase, no zero-point energy; products apart, ions in contact; closed-shell steps only; from a machine-learned potential)

From CNP(C)/C=C(/C)N

| product | barrier (kcal/mol) | reaction energy (kcal/mol) | kind |
|---|---|---|---|
| C.CN/P=C/C(C)=N | 54.2 ± 0.6 | 18.9 ± 0.6 | loss of methane |
| C=C(N)/C=P/C.CN | 58.7 ± 0.6 | 33.8 ± 0.6 | loss of methylamine |
| CNP(C)CC(C)=N | 59.3 ± 0.6 | 0.2 ± 0.6 |  |
| C/N=P/C.C=C(C)N | 64.3 ± 0.6 | 33.1 ± 0.6 |  |
| C.CNP(C)C=C=N | 108.9 ± 0.6 | 27.2 ± 0.6 | loss of methane |

From C=N/C(C(=C)F)=C(/F)Cl

| product | barrier (kcal/mol) | reaction energy (kcal/mol) | kind |
|---|---|---|---|
| C=C(F)C1=NCC1(F)Cl | 36.5 ± 0.6 | -4.5 ± 0.6 | ring closure (ring of 4) |
| C=NC1=C(F)CC1(F)Cl | 39.5 ± 0.6 | -3.1 ± 0.6 | ring closure (ring of 4) |
| C#N.CC(F)=C=C(F)Cl | 58.0 ± 0.7 | 15.6 ± 0.6 | loss of hydrogen cyanide |
| C#C/C(N=C)=C(\F)Cl.F | 71.2 ± 0.6 | 22.0 ± 0.6 | loss of hydrogen fluoride |

From NC(Br)CO

| product | barrier (kcal/mol) | reaction energy (kcal/mol) | kind |
|---|---|---|---|
| [Br-].[NH2+]=CCO | 17.4 ± 0.3 | 12.5 ± 0.4 | dissociation |
| NC(O)CBr | 49.2 ± 0.4 | 0.3 ± 0.3 |  |
| C=C(N)Br.O | 78.1 ± 0.3 | 16.6 ± 0.3 | loss of water |
| NC(Br)C=O.[H][H] | 94.3 ± 0.3 | 28.4 ± 0.3 | loss of hydrogen |

From CC(C(=O)O)C(C)(N)N

| product | barrier (kcal/mol) | reaction energy (kcal/mol) | kind |
|---|---|---|---|
| CC(=N)C(C)C(=O)O.N | 56.0 ± 0.6 | 13.1 ± 0.6 | loss of ammonia |
| C[C@H]1C(O)(O)N[C@@]1(C)N | 56.1 ± 0.6 | 22.8 ± 0.6 |  |
| C=C(N)C(C)C(=O)O.N | 70.4 ± 0.6 | 16.1 ± 0.6 | loss of ammonia |
| CC(=C=O)C(C)(N)N.O | 81.0 ± 0.6 | 38.1 ± 0.6 | loss of water |

From OCC(Br)c1cccs1

| product | barrier (kcal/mol) | reaction energy (kcal/mol) | kind |
|---|---|---|---|
| Br/C=C1/CC=CS1.C=O | 55.3 ± 0.6 | 41.1 ± 0.6 | loss of formaldehyde |
| Br/C=C1\CC=CS1.C=O | 58.0 ± 0.6 | 40.8 ± 0.6 | loss of formaldehyde |
| C=C(Br)c1cccs1.O | 72.2 ± 0.6 | 12.1 ± 0.6 | loss of water |
| Br[C@H]1CO[C@]12C=CCS2 | 79.8 ± 0.6 | 29.8 ± 0.6 |  |
| Br/C=C1\C=CCS1.C=O | 80.4 ± 0.7 | 38.2 ± 0.6 | loss of formaldehyde |
| Br[C@H]1CO[C@@H]2C=CS[C@@H]12 | 80.5 ± 2.1 | 26.8 ± 0.6 |  |
| O[C@H]1[C@H](Br)[C@@]12C=CCS2 | 89.1 ± 0.6 | 33.0 ± 0.6 |  |
| BrC1CO[S+]2[CH-]CC=C12 | 91.2 ± 0.7 | 57.0 ± 0.6 |  |
| BrCc1cccs1.C=O | 96.8 ± 0.6 | 21.9 ± 0.6 | loss of formaldehyde |
| OC/C(Br)=C1\C=CCS1 | 98.7 ± 0.6 | 16.2 ± 0.6 | [1,5] hydrogen shift |

From C/C=C1\CCNC1(O)O

| product | barrier (kcal/mol) | reaction energy (kcal/mol) | kind |
|---|---|---|---|
| C/C=C1\CCNC1=O.O | 31.0 ± 0.6 | -8.6 ± 0.6 | loss of water |
| C/C=C1\CCN=C1O.O | 48.9 ± 0.6 | 2.0 ± 0.6 | loss of water |
| C=NC(O)(O)/C(C)=C/C | 81.8 ± 2.1 | 15.6 ± 0.6 |  |

From CCC=C=C(CN)C(C)C

| product | barrier (kcal/mol) | reaction energy (kcal/mol) | kind |
|---|---|---|---|
| C=N.CCCC#CC(C)C | 50.4 ± 0.7 | 22.2 ± 0.7 |  |

From CC1=NC(S)CN1

| product | barrier (kcal/mol) | reaction energy (kcal/mol) | kind |
|---|---|---|---|
| CC1=[NH+]CC([S-])N1 | 29.2 ± 0.5 | 14.9 ± 0.5 | [1,3] hydrogen shift |
| Cc1ncc[nH]1.S | 44.5 ± 0.5 | 0.3 ± 0.5 | loss of hydrogen sulfide |
| CC1=NCC=N1.S | 48.5 ± 0.5 | 14.6 ± 0.5 | loss of hydrogen sulfide |
| C=C1NCC(S)N1 | 73.5 ± 0.5 | 10.8 ± 0.5 | [1,3] hydrogen shift |